Computed reactions and their energies (gas phase, electronic energies; products apart; machine-learned potential, ±0.6 kcal/mol)

product, reaction energy (kcal/mol)

Start: CCC(/C=N/[SiH2]C)CBr
Br.C=C(/C=N/[SiH2]C)CC	15
C=C.C[SiH2]N/C=C\CBr	23
CC/C(=C/N[SiH2]C)CBr	-4
CCCC(Br)/C=N/[SiH2]C	-1
CC/C=C/Br.[CH]N[SiH2]C	67
C/C=C\CBr.C=N[SiH2]C	31
C=N[SiH2]C.CC/C=C/Br	33